[R]C=C=C with borohydride (hydrogen transfer between molecules): calculated barriers for 13 substituents R (gas phase, electronic energies; relative to the pair in contact; products in contact; lowest routes found; ±0.6 kcal/mol)

R = 2-thienyl: C=C=Cc1cccs1.[BH4-] → B.C=C[CH-]c1cccs1

| R | barrier relative to R = H (kcal/mol) | reaction energy (kcal/mol) |
|---|---|---|
| methylsulfonyl | -12 | -6 |
| trifluoromethyl | -8 | 1 |
| 4-(trifluoromethyl)phenyl | -7 | -4 |
| 4-chlorophenyl | -6 | -1 |
| vinyl | -6 | 4 |
| 4-fluorophenyl | -5 | 2 |
| dimethylphosphino | -5 | 8 |
| fluoromethyl | -4 | 6 |
| trimethylsilyl | -4 | 9 |
| 2-thienyl | -3 | 2 |
| propargyl | 0 | 13 |
| H | 0 | 16 |
| tert-butyl | 2 | 15 |
(R = H: 23 kcal/mol)